Lowest calculated barriers found (gas phase, no zero-point energy; reactants and products apart; from a machine-learned potential)

Reactions of CNN(C)C#N.OC1=NCC1Cl
* CNN(C)C(=N)N1CC(Cl)=C1O, ΔE = -9.1 ± 0.8 kcal/mol; activation energy 39.0 ± 0.8 kcal/mol
* CNN(C)C(=N)[C@@]1(O)N=C[C@@H]1Cl, ΔE = -11.4 ± 0.8 kcal/mol; activation energy 54.8 ± 0.8 kcal/mol
* CNN(C)C(=N)[C@@H]1N=C(O)[C@H]1Cl, ΔE = -23.6 ± 0.8 kcal/mol; activation energy 84.2 ± 0.9 kcal/mol

---

Reactions of CC1(CO)OC1=O
* CC(=O)CO.[C-]#[O+], ΔE = -15.3 ± 0.3 kcal/mol; activation energy 24.1 ± 0.3 kcal/mol